Isomers by computed energy, kJ/mol (electronic energies, gas phase; best shapes found; ±3 kJ/mol)

| isomer | energy |
|---|---|
| N#CN1CCCC1=O | 0 |
| N#CN(O)C1=CCC1 | 354 |
| N#CN1OC12CCC2 | 359 |

| isomer | energy |
|---|---|
| C[Si](N)(O)OC(N)=C=O | 0 |
| C[Si]([O-])(ON)C(=[NH2+])C=O | 290 |
| C[SiH](ON)OC(N)=C=O | 321 |